Calculated start, saddle point and product (electronic energies, gas phase; ±0.03 eV)

C[C@@H]1OCC[C@@](C)(F)O1 → C=C1CCOC(C)O1.F (loss of hydrogen fluoride)

Reactant (Å):
C 0.233 -2.436 -1.147
C -0.228 -1.289 -0.298
O -1.287 -0.639 -0.965
C -1.445 0.721 -0.571
C -0.888 0.955 0.819
C 0.593 0.591 0.827
C 1.532 1.734 0.556
F 0.894 0.085 2.092
O 0.857 -0.403 -0.114
H -0.611 -3.085 -1.370
H 0.997 -3.003 -0.622
H 0.641 -2.050 -2.078
H -0.567 -1.631 0.685
H -2.508 0.944 -0.614
H -0.931 1.362 -1.293
H -1.021 1.994 1.116
H -1.408 0.330 1.543
H 1.469 2.461 1.362
H 2.547 1.352 0.488
H 1.269 2.214 -0.385

Transition state (Å), 2.26 eV above it:
C 0.353 -2.472 -0.951
C -0.194 -1.207 -0.373
O -1.175 -0.697 -1.202
C -1.609 0.625 -0.866
C -0.869 1.183 0.344
C 0.587 0.858 0.270
C 1.610 1.682 0.819
F 0.548 -0.002 2.387
O 0.919 -0.248 -0.298
H -0.442 -3.213 -0.992
H 1.157 -2.843 -0.321
H 0.722 -2.289 -1.957
H -0.507 -1.305 0.670
H -2.679 0.602 -0.673
H -1.428 1.246 -1.744
H -1.006 2.259 0.419
H -1.211 0.733 1.275
H 1.382 1.115 1.848
H 2.612 1.444 0.487
H 1.368 2.734 0.888

Product (Å), at 0.69 eV:
C 0.283 -2.511 -1.081
C -0.215 -1.246 -0.448
O -1.069 -0.597 -1.336
C -1.627 0.608 -0.807
C -0.833 1.113 0.395
C 0.626 0.843 0.196
C 1.612 1.732 0.375
F 1.064 0.799 3.225
O 0.925 -0.430 -0.175
H -0.556 -3.173 -1.278
H 0.984 -3.004 -0.414
H 0.781 -2.272 -2.018
H -0.725 -1.446 0.502
H -2.669 0.435 -0.533
H -1.595 1.335 -1.616
H -0.999 2.177 0.544
H -1.159 0.601 1.303
H 1.298 1.035 2.356
H 2.640 1.457 0.198
H 1.372 2.748 0.643

Changing bonds at start, saddle and product (Å; atoms numbered as listed): C6–F8 1.40, 2.29, 3.06; C7–H18 1.09, 1.20, 2.12; F8–H18 2.55, 1.49, 0.93